Calculated reaction path (electronic energies, gas phase; ±0.02 eV)

CC(O)(S)C#CN → CC(=S)C#CN.O (loss of water)

14
reactant, positions in Å
C 0.66 0.22 1.69
C 0.73 -0.28 0.26
O 1.94 0.22 -0.27
S 0.69 -2.12 0.18
C -0.44 0.15 -0.52
C -1.40 0.49 -1.17
N -2.42 0.91 -1.95
H 1.55 -0.13 2.23
H -0.23 -0.16 2.18
H 0.66 1.31 1.69
H 1.97 -0.02 -1.20
H 1.82 -2.27 0.88
H -2.96 0.16 -2.35
H -3.01 1.60 -1.51

14
transition state, 1.67 eV above the reactant
C 0.49 0.21 1.85
C 0.49 -0.50 0.52
O 1.96 -0.24 -0.08
S 0.65 -2.30 0.56
C -0.46 0.02 -0.43
C -1.28 0.44 -1.21
N -2.16 0.88 -2.13
H 1.32 -0.15 2.45
H -0.44 -0.03 2.36
H 0.56 1.29 1.71
H 1.83 -0.01 -1.01
H 2.00 -1.39 -0.01
H -2.73 0.17 -2.55
H -2.68 1.70 -1.87

14
product, 0.05 eV relative to the reactant
C 0.41 0.10 1.80
C 0.01 -0.79 0.66
O 3.05 0.22 -0.43
S 0.66 -2.28 0.42
C -0.95 -0.27 -0.22
C -1.77 0.21 -0.98
N -2.63 0.72 -1.86
H 0.99 -0.46 2.53
H -0.46 0.54 2.27
H 1.03 0.91 1.41
H 2.73 0.21 -1.33
H 2.74 -0.62 -0.07
H -3.05 0.08 -2.51
H -3.20 1.49 -1.57

Changing bonds at start, saddle and product (Å; atoms numbered as listed): C2–O3 1.41, 1.61, 3.39; S4–H12 1.34, 1.73, 2.70; O3–H12 2.75, 1.15, 0.96


NCC1C=CC1=O → NC/C=C/C=C=O (ring opening)

14
reactant, positions in Å
N -0.85 -0.66 1.81
C 0.35 -0.33 1.04
C 0.04 -0.40 -0.44
C -0.88 0.67 -1.01
C 0.03 1.24 -1.83
C 1.08 0.28 -1.39
O 2.24 0.09 -1.62
H -1.07 -1.64 1.69
H -0.68 -0.52 2.79
H 1.21 -0.98 1.25
H 0.65 0.69 1.29
H -0.21 -1.42 -0.74
H -1.92 0.88 -0.80
H 0.00 2.07 -2.52

14
transition state, 1.24 eV above the reactant
N -1.13 -0.66 1.81
C 0.21 -0.46 1.24
C 0.12 -0.33 -0.25
C -0.59 0.72 -0.87
C 0.06 1.06 -2.06
C 1.32 0.54 -1.76
O 2.49 0.58 -1.82
H -1.51 -1.54 1.48
H -1.07 -0.73 2.82
H 0.92 -1.26 1.48
H 0.61 0.46 1.67
H 0.20 -1.24 -0.83
H -1.39 1.29 -0.41
H -0.26 1.55 -2.96

14
product, -0.07 eV relative to the reactant
N -1.40 -0.29 1.70
C 0.04 -0.46 1.57
C 0.53 -0.08 0.20
C -0.23 0.48 -0.74
C 0.20 0.83 -2.10
C 1.32 0.37 -2.63
O 2.30 -0.05 -3.08
H -1.89 -0.96 1.11
H -1.69 -0.48 2.65
H 0.38 -1.48 1.79
H 0.52 0.19 2.31
H 1.57 -0.31 -0.00
H -1.26 0.73 -0.51
H -0.40 1.46 -2.73

Bond lengths, start to saddle to product (Å; atoms in order): C3–C6 1.56, 2.11, 2.98